Computed reactions, easiest found (electronic energies, gas phase; products apart; from a machine-learned potential, ±0.6 kcal/mol)

Reactions of CCC(C)(O)C#CS
→ CCC(C)(O)C=C=S: Ea = 45 kcal/mol   ΔE -14 kcal/mol
→ CCC(C)=C=C(O)S: Ea = 63 kcal/mol   ΔE -1 kcal/mol
→ C/C=C(\C)C#CS.O: Ea = 70 kcal/mol   ΔE 11 kcal/mol
→ C#CS.CCC(C)=O: Ea = 74 kcal/mol   ΔE 12 kcal/mol